Calculated relative energies of isomers, kJ/mol (gas phase, electronic energies; best shapes found; ±2 kJ/mol)

CS(=O)C(NC=O)C(=O)O < CS(=O)C(/N=C/O)C(=O)O < C[S+](O)/C(NC=O)=C(\[O-])O < CS(=O)C(/[NH+]=C\O)=C(\[O-])O < [CH2-][S+](O)C(NC=O)C(=O)O
0, 55, 57, 121, 130

CC1=C[C@@H](C(=O)O)NC[C@H](C)O1 < C=CCNC(CC(C)=O)C(=O)O < C=CCNC(CC(=C)O)C(=O)O
0, 3, 55

CC1=C(N)CCC1=N < C=C1C(=N)CCC1N < C[C@@H]1[C@@H](N)[C@]1(C)C#N < C[C@@]12C(=N)C[C@@H]1[C@H]2N < C=CC(N)C(C)=C=N < C=C[C@@H](N)[C@@]1(C)C=N1
0, 65, 80, 179, 183, 242

CC(S)CC(=O)NO < C[C@@H]1C[C@](O)(NO)S1 ≈ C[C@@H]1C[C@@](O)(NO)S1 < CC(S)/C=C(/O)NO
0, 76, 76, 95